Computed reactions and their energies (electronic energies, gas phase; reactants and products apart; closed-shell steps only; machine-learned potential, ±0.6 kcal/mol)

Reactions of C[C@H](C=O)P1S[C@@H]1N
→ CC(C=O)P(=S)=CN: ΔE = 3.2 kcal/mol  (ring opening)
→ C[C@@H]1[C@H](O)N[C@H]2SP21: ΔE = -6.9 kcal/mol
→ C/C(=C/O)P1SC1N: ΔE = 3.9 kcal/mol  ([1,3] hydrogen shift)

---

Reactions of CC1=C[Si@]12C[C@](C)(O)[C@@H]2Cl
→ CC1=C[Si]1(O)C/C(C)=C/Cl: ΔE = -33.0 kcal/mol
→ CC#C[Si@@H]1C[C@](C)(O)[C@@H]1Cl: ΔE = -7.0 kcal/mol
→ C.CC1=C[Si@]12CC(=O)[C@@H]2Cl: ΔE = 14.7 kcal/mol  (loss of methane)

---

Reactions of FC1=CC=NC1
→ FC1C=CN=C1: ΔE = 7.7 kcal/mol  ([1,5] hydrogen shift)
→ Fc1cc[nH]c1: ΔE = -12.1 kcal/mol  ([1,5] hydrogen shift)
→ [C-]#[N+]CC(=C)F: ΔE = 20.0 kcal/mol

---

Reactions of C=C=NC=O.NN/C=C(\N)S
→ C=C=N[C@H](O)[C@H](NN)C(=N)S: ΔE = -20.7 kcal/mol  (addition)
→ C=C/N=C\O.N/N=C/C(N)=S: ΔE = -33.9 kcal/mol
→ C=C=NCOC(NN)C(N)=S: ΔE = -21.7 kcal/mol  (addition)

---

Reactions of CCC[O+](C)[B-](F)(F)F
→ C=CC.C[OH+][B-](F)(F)F: ΔE = 18.3 kcal/mol  (loss of propene)
→ CCCOB(F)F.CF: ΔE = 20.6 kcal/mol  (loss of fluoromethane)
→ CCCOCB(F)F.F: ΔE = 48.5 kcal/mol  (loss of hydrogen fluoride)
→ C.CC/C=[O+]\[B-](F)(F)F: ΔE = 3.5 kcal/mol  (loss of methane)
→ C=[O+][CH2-].CC.FB(F)F: ΔE = 88.7 kcal/mol

---

Reactions of CC/C(=C\F)SCNC
→ C=NC.CCC(=S)CF: ΔE = 19.2 kcal/mol
→ C=NC.CC/C(S)=C\F: ΔE = 21.2 kcal/mol
→ CCC(=S)C(F)CNC: ΔE = -1.1 kcal/mol  ([1,3] shift of a group)
→ CC/C(CF)=[S+]\[CH-]NC: ΔE = 34.2 kcal/mol  ([1,4] hydrogen shift)
→ CC=C=CF.CNCS: ΔE = 40.3 kcal/mol